Calculated start, saddle point and product (electronic energies, gas phase; machine-learned potential, ±0.6 kcal/mol)

[F-].c1csc(C2CO2)c1 → [O-]CC(F)c1cccs1

Reactant (Å):
C -0.838 1.527 1.624
O -0.015 0.574 2.304
C 0.372 1.021 0.979
C 0.268 -0.014 -0.071
C -0.334 -1.238 0.068
C -0.289 -2.011 -1.123
C 0.353 -1.337 -2.126
S 0.911 0.223 -1.650
H -0.835 2.524 2.048
H -1.800 1.144 1.300
H 1.225 1.683 0.885
H -0.771 -1.556 1.003
H -0.702 -3.006 -1.220
H 0.533 -1.689 -3.130
F 1.675 2.413 -0.833

Transition state (Å), 11.8 kcal/mol above it:
C -0.749 1.609 1.532
O -0.426 0.499 2.310
C 0.415 1.148 0.801
C 0.287 0.020 -0.147
C -0.163 -1.253 0.087
C -0.135 -2.071 -1.076
C 0.348 -1.398 -2.165
S 0.746 0.230 -1.793
H -0.646 2.588 2.013
H -1.697 1.547 0.985
H 1.369 1.359 1.244
H -0.492 -1.550 1.069
H -0.455 -3.103 -1.097
H 0.471 -1.776 -3.167
F 0.878 2.412 -0.539

Product (Å), at -5.5 kcal/mol:
C -0.705 1.379 1.632
O -0.654 0.354 2.500
C 0.470 1.299 0.639
C 0.347 0.130 -0.285
C -0.111 -1.124 0.016
C -0.095 -1.995 -1.108
C 0.378 -1.392 -2.241
S 0.800 0.245 -1.945
H -0.622 2.400 2.083
H -1.627 1.422 0.996
H 1.391 1.241 1.220
H -0.448 -1.329 1.026
H -0.428 -3.022 -1.081
H 0.477 -1.810 -3.229
F 0.580 2.464 -0.165

Changing bonds at start, saddle and product (Å; atoms numbered as listed): O2–C3 1.45, 1.85, 2.37; C3–F15 2.63, 1.90, 1.42